Reactions found by calculation (gas phase, no zero-point energy; reactants and products apart; closed-shell steps only; from a machine-learned potential)

C[C:3](C)=N[SH:4].C[N:1]=[C:2]=NS → C[NH:1]/[C:2](=N\S)[C:3](C)(C)N=[S:4] (addition): broken S4–H5; formed N1–H5, C2–C3; barrier 34.8 ± 0.7 kcal/mol; ΔE = -3.2 ± 2.1 kcal/mol

CC([CH3:3])=[N:4]S.CN=[C:1]=[N:2]S → C/N=[C:1](/[NH:2]S)[N:4](S)C(C)=[CH2:3] (addition): broken C3–H5; formed C1–N4, N2–H5; barrier 42.6 ± 0.7 kcal/mol; ΔE = -11.2 ± 0.7 kcal/mol

CC(=NS)[CH3:3].CN=[C:1]=[N:2]S → C/N=[C:1](/[NH:2]S)[CH2:3]/C(C)=N\S (addition): broken C3–H4; formed C1–C3, N2–H4; barrier 52.9 ± 0.7 kcal/mol; ΔE = -21.5 ± 0.7 kcal/mol

* * *

C/[CH:1]=[N:2]\C=O.N/[CH:4]=C(\Cl)N=[NH:3] → C[C@H:1]1[N:2](C=O)[C@@H:4](N)C(Cl)=N[NH:3]1 ([4+2] cycloaddition): formed C1–N3, N2–C4; barrier 11.8 ± 0.8 kcal/mol; ΔE = -39.3 ± 0.8 kcal/mol

C/C=N\[CH:1]=[O:2].N=N/[C:3](Cl)=C/[NH2:4] → C/C=N\[C@@H:1]([OH:2])[C@:3](Cl)(C=[NH:4])N=N (addition): broken N4–H5; formed C1–C3, O2–H5; barrier 35.5 ± 0.8 kcal/mol; ΔE = 1.2 ± 0.8 kcal/mol

* * *

CC/[N:1]=C/[C:2](Cl)(Cl)[CH:3](C)[OH:4] → CC[NH:1]C=[C:2](Cl)Cl.C[CH:3]=[O:4] (loss of acetaldehyde): broken C2–C3, O4–H5; formed N1–H5; barrier 39.5 ± 0.7 kcal/mol; ΔE = 22.0 ± 0.7 kcal/mol

CC/[N:1]=[CH:2]/C(Cl)(Cl)C(C)[OH:3] → CC[NH:1][C@@H:2]1C(Cl)(Cl)[C@@H](C)[O:3]1 (rearrangement): broken O3–H4; formed N1–H4, C2–O3; barrier 51.4 ± 0.7 kcal/mol; ΔE = 10.7 ± 0.7 kcal/mol

CC/N=C/[C:1](Cl)([Cl:2])[CH:3](O)[CH3:4] → CC/N=C/[C@@:1](Cl)([C@@H:3](O)[Cl:2])[CH3:4] (rearrangement): broken C1–Cl2, C3–C4; formed C1–C4, Cl2–C3; barrier 73.1 ± 0.7 kcal/mol; ΔE = -4.7 ± 0.7 kcal/mol

CC/N=C/C(Cl)(Cl)[CH:1]([CH3:2])[OH:3] → CC/N=C/C(Cl)(Cl)[CH:1]=[CH2:2].[OH2:3] (loss of water): broken C1–O3, C2–H4; formed O3–H4; barrier 79.0 ± 0.7 kcal/mol; ΔE = 20.3 ± 0.7 kcal/mol

CC/N=C/[C:1](Cl)(Cl)[CH:2](C)[OH:3] → CC/N=C/[CH:1](Cl)Cl.C[CH:2]=[O:3] (loss of acetaldehyde): broken C1–C2, O3–H4; formed C1–H4; barrier 88.2 ± 0.8 kcal/mol; ΔE = 19.1 ± 0.7 kcal/mol

CC/N=C/C(Cl)(Cl)[CH:1]([CH3:2])[OH:3] → CC/N=C/C(Cl)(Cl)[CH:1]=[O:3].[CH4:2] (loss of methane): broken C1–C2, O3–H4; formed C2–H4; barrier 99.2 ± 2.1 kcal/mol; ΔE = 19.9 ± 0.7 kcal/mol

* * *

CC(C)[C:1](C1=CC1)([CH3:2])[OH:3] → CC(C)[C:1](C1=CC1)=[CH2:2].[OH2:3] (loss of water): broken C1–O3, C2–H4; formed O3–H4; barrier 66.3 ± 0.4 kcal/mol; ΔE = 10.3 ± 0.4 kcal/mol

CC(C)C(C)([OH:1])[C:2]1=[CH:3]C1 → CC(C)C1(C)[O:1][C:2]12C[CH2:3]2 (rearrangement): broken O1–H4; formed O1–C2, C3–H4; barrier 67.9 ± 0.4 kcal/mol; ΔE = -8.6 ± 0.4 kcal/mol

CC(C)[C:1](C)([OH:2])[C:3]1=CC1 → C1=[CH:3]C1.CC(C)[C:1](C)=[O:2] (fragmentation): broken C1–C3, O2–H4; formed C3–H4; barrier 81.5 ± 0.4 kcal/mol; ΔE = 13.5 ± 0.4 kcal/mol

C[CH:1](C)[C:2](C)(C1=CC1)[OH:3] → C[C:2](C1=CC1)=[O:3].C[CH2:1]C (fragmentation): broken C1–C2, O3–H4; formed C1–H4; barrier 88.8 ± 0.4 kcal/mol; ΔE = 11.3 ± 0.4 kcal/mol